Isomers, calculated energies in kcal/mol (gas phase, electronic energies; best shapes found; machine-learned potential)

C=C/N=C(/C#N)C1C=C1OC < C=C/N=C(/C#N)C1(OC)C=C1 < C=C=N[C@]1(C#N)[C@@H]2C[C@@]21OC
0.0, 1.0 ± 0.8, 6.8 ± 0.8

COC(C)([O-])Cc1ccco1 < COC(C)(O)[CH-]c1ccco1 < COC(C)(O)Cc1[c-]cco1 < [CH2-]C(O)(Cc1ccco1)OC < CO[C@]1(C)CC2=C[CH-][C@@H](O2)O1
0.0, 15.6 ± 0.5, 19.1 ± 0.5, 35.1 ± 0.4, 50.3 ± 0.5

O=C1PCSC=C1O < O=C=C1CSCPO1 < O=C1C=C1OPCS < OC1=C2OPCSC12 < O=C1[C@H](O)[C@H]1SC=P < OC1=CC1OPC=S < OC1C=C1OPC=S
0.0, 14.4 ± 0.6, 43.8 ± 0.6, 51.8 ± 0.6, 56.6 ± 0.6, 59.6 ± 0.6, 63.8 ± 0.6

CC1=CCCC1(C)OP(C)C < C=C1CCCC1(C)OP(C)C < C=CC(C)(OP(C)C)C(=C)C
0.0, 3.3 ± 0.8, 22.4 ± 0.8

CCCOC(=N)CN < CCCOCC(=N)N < CCCO/C(N)=N\C < CCCOC1(N)CN1
0.0, 2.9 ± 0.6, 3.4 ± 0.6, 24.7 ± 0.6

C=C(C=N)C(=O)O < N/C=C1/COC1=O < N=CC1COC1=O < N=CC1=C(O)OC1
0.0, 12.3 ± 0.5, 14.5 ± 0.5, 36.9 ± 0.5

C[C@H]1C(=O)C(=O)[C@@H]1C < C=CC(C)C(O)=C=O < C/C=C\COC#CO < C[C@H]1C(O)=C2OC[C@H]21
0.0, 21.8 ± 0.3, 64.5 ± 0.4, 68.2 ± 0.3

NB1CCCC1=O < NB1CCC=C1O < C=CCB(N)C=O < C=CCC(=O)BN < N=BCCCC=O < OC12CCCB1N2
0.0, 0.6 ± 0.5, 18.9 ± 0.5, 22.2 ± 0.5, 22.7 ± 0.5, 59.2 ± 0.5

COC([O-])(O)CCC(=O)CCC#N < COC([O-])(CCC#N)CCC(=O)O < COC(O)(C/C=C(\[O-])O)CCC#N < COC(O)([CH-]CC(=O)O)CCC#N < COC(O)([CH-]CC#N)CCC(=O)O
0.0, 0.6 ± 0.9, 5.9 ± 0.9, 35.5 ± 1.0, 37.5 ± 1.0

COC([O-])(CC1CC1)CP(C)C < C=C([CH2-])CC(O)(CP(C)C)OC < [CH2-][C@H]1CO[C@@](CP(C)C)(OC)C1 < COC1(CP(C)C)C[CH-]CCO1 < COC(O)([CH-]C1CC1)CP(C)C
0.0, 8.1 ± 0.8, 30.2 ± 0.9, 30.5 ± 2.2, 34.3 ± 0.9